Retro-[2+2] cycloaddition: 6 computed examples (gas phase, no zero-point energy; products apart; closed-shell steps only)

(reaction energy, barrier; kcal/mol)
CN1COC1C=S → C=NC.O=CC=S: 0.5 ± 0.5, 38.6 ± 0.5
CC1(P)NCO1 → C=N.CC(=O)P: -1.9 ± 0.4, 39.9 ± 0.4
C[C@@H]1NC(=S)[C@]1(S)Br → C/C=C(/S)Br.N=C=S: 11.2 ± 0.6, 51.2 ± 0.6
CC1=NCC[C@@H]2NC[C@H]12 → C=N.CC1=NCCC=C1: 13.8 ± 0.7, 54.2 ± 2.1
NC1CN=C1Cl → C=CN.N#CCl: 8.4 ± 0.4, 57.5 ± 2.0
C=CC(CSC)C1=COC1 → C#CC(C=C)CSC.C=O: 19.9 ± 0.7, 79.6 ± 0.7